[R]C=CC1CC1: calculated barriers against R (gas phase, no zero-point energy; closed-shell steps only; lowest routes found)

R = dimethylamino: CN(C)/C=C/C1CC1 → C=CC/C=C/N(C)C

| R | barrier (eV) | reaction energy (eV) |
|---|---|---|
| cyanomethyl | 2.69 ± 0.09 | -0.23 ± 0.02 |
| methylthio | 2.65 ± 0.09 | -0.24 ± 0.02 |
| tert-butyl | 2.74 ± 0.09 | -0.20 ± 0.02 |
| 2-furyl | 2.62 ± 0.09 | -0.23 ± 0.02 |
| methoxy | 2.70 ± 0.09 | -0.24 ± 0.01 |
| acetamido | 2.65 ± 0.09 | -0.24 ± 0.03 |
| dimethylamino | 2.63 ± 0.09 | -0.22 ± 0.02 |
| methoxycarbonyl | 2.61 ± 0.09 | -0.22 ± 0.02 |
| chloromethyl | 2.69 ± 0.09 | -0.18 ± 0.02 |